Calculated reactions, lowest barriers found (gas phase, no zero-point energy; products in contact; from a machine-learned potential, ±0.5 kcal/mol)

reaction, barrier, reaction energy (kcal/mol)
C#CC(C)(C#CC)C=O>>C=C=C1C(=C)C1(C)C=O,50.0,+5.7
C#CC(C)(C#CC)C=O>>C#C[C@@]1(C)C(=C=C)[C@@H]1O,55.9,+26.0
CCN(S)N1CC1=O>>CC[N+]1=NCC1=O.[SH-],20.5,+5.5
CCN(S)N1CC1=O>>CCN(S)/N=C/C=O,54.4,-28.2